Computed reactant, transition state and product (gas phase, no zero-point energy; machine-learned potential, ±2 kJ/mol)

N#COC1CS1 → O=C=NCC=S

Start (Å)
N 2.0 0.6 2.0
C 0.9 0.2 1.7
O -0.2 -0.3 1.3
C -0.3 -0.6 -0.1
C -0.4 0.5 -1.0
S -1.9 -0.6 -0.8
H 0.4 -1.5 -0.3
H 0.1 0.4 -2.0
H -0.5 1.5 -0.6

Saddle point (Å), 182 kJ/mol above the start
N 1.6 0.9 1.0
C 0.8 0.2 1.5
O -0.2 -0.5 1.8
C -0.5 -0.8 -0.2
C -0.0 0.5 -0.7
S -2.0 -0.6 -1.0
H 0.1 -1.7 -0.2
H 0.6 0.6 -1.5
H -0.5 1.4 -0.2

Product (Å), -107 kJ/mol from the start
N 0.9 0.4 0.8
C 0.5 -0.0 1.9
O 0.2 -0.4 3.0
C -0.5 -0.6 -0.9
C 0.3 0.6 -0.5
S -2.0 -0.6 -1.5
H 0.0 -1.5 -0.8
H 1.0 0.8 -1.2
H -0.4 1.5 -0.4

Bond lengths, start to saddle to product (Å; atoms in order): O3–C4 1.44, 2.04, 3.95; C5–S6 1.82, 2.26, 2.75; N1–C5 3.86, 2.32, 1.45


CC(=O)/C=C(/[SiH3])CO → C/C(O)=C/C([SiH3])=C\O ([1,5] hydrogen shift)

Start (Å)
C 2.6 1.2 -0.5
C 1.6 0.2 0.1
O 1.9 -0.8 0.6
C 0.2 0.6 -0.1
C -0.9 -0.2 0.0
Si -2.6 0.5 -0.2
C -0.8 -1.7 0.3
O -0.4 -1.9 1.7
H 2.4 1.4 -1.5
H 2.6 2.1 0.0
H 3.6 0.7 -0.4
H 0.0 1.7 -0.3
H -3.2 -0.2 -1.4
H -3.4 0.3 1.0
H -2.5 1.9 -0.6
H -0.1 -2.2 -0.4
H -1.7 -2.2 0.2
H 0.6 -1.7 1.7

Saddle point (Å), 150 kJ/mol above the start
C 2.5 1.1 -0.6
C 1.4 0.2 -0.0
O 1.6 -1.1 -0.1
C 0.1 0.7 0.3
C -1.0 -0.1 0.3
Si -2.6 0.4 -0.3
C -0.8 -1.5 0.6
O -0.1 -2.0 1.7
H 2.6 1.0 -1.6
H 2.3 2.1 -0.3
H 3.4 0.8 -0.1
H 0.0 1.8 0.2
H -3.1 -0.5 -1.3
H -3.6 0.5 0.8
H -2.5 1.8 -0.9
H 0.3 -1.5 -0.2
H -1.6 -2.2 0.4
H 0.9 -1.8 1.5

Product (Å), -8 kJ/mol from the start
C 2.6 0.7 -0.7
C 1.3 0.0 -0.4
O 1.4 -1.3 -0.6
C 0.2 0.6 0.1
C -1.0 -0.1 0.4
Si -2.6 0.4 -0.5
C -1.1 -1.0 1.3
O -0.1 -1.4 2.1
H 2.8 0.6 -1.8
H 2.5 1.8 -0.5
H 3.4 0.3 -0.1
H 0.2 1.7 0.2
H -2.5 0.2 -2.0
H -3.7 -0.4 0.0
H -2.9 1.8 -0.3
H 0.5 -1.7 -0.4
H -2.0 -1.6 1.6
H 0.7 -0.9 1.9

Changing bonds at start, saddle and product (Å; atoms numbered as listed): C7–H16 1.09, 1.36, 2.48; O3–H16 2.60, 1.30, 0.97


C[C@@H]1[C@@H](C)C[C@H]1C → C=CC(C)CCC

Start (Å)
C 0.7 -0.2 2.3
C 0.8 0.3 0.9
C -0.2 1.4 0.4
C -0.4 0.7 -0.9
C -1.7 0.7 -1.6
C 0.1 -0.6 -0.2
C 0.9 -1.6 -0.9
H 1.3 -1.1 2.5
H -0.3 -0.4 2.6
H 1.1 0.6 3.0
H 1.8 0.5 0.6
H 0.3 2.5 0.4
H -1.1 1.5 1.0
H 0.4 1.0 -1.6
H -1.9 1.7 -2.0
H -1.8 0.1 -2.4
H -2.5 0.5 -0.9
H -0.8 -1.1 0.2
H 1.3 -2.4 -0.3
H 1.8 -1.1 -1.4
H 0.4 -2.1 -1.8

Saddle point (Å), 285 kJ/mol above the start
C 1.3 0.6 2.5
C 1.1 0.7 1.0
C -0.2 1.1 0.4
C -0.5 0.3 -0.9
C -1.8 0.8 -1.5
C -0.5 -1.2 -0.6
C 0.6 -2.0 -1.1
H 2.2 0.0 2.7
H 0.4 0.2 2.9
H 1.5 1.6 2.9
H 2.0 0.7 0.4
H -0.2 2.2 0.2
H -1.0 0.9 1.1
H 0.3 0.5 -1.6
H -1.8 1.9 -1.7
H -2.0 0.3 -2.4
H -2.6 0.6 -0.8
H -1.3 -1.5 -0.0
H 0.4 -3.1 -0.8
H 1.5 -1.7 -0.6
H 0.7 -2.0 -2.1

Product (Å), 1 kJ/mol from the start
C 1.8 1.1 2.1
C 1.3 0.4 0.8
C -0.1 0.8 0.4
C -0.6 0.1 -0.9
C -1.9 0.7 -1.3
C -0.7 -1.4 -0.7
C -0.0 -2.3 -1.3
H 2.8 0.8 2.4
H 1.1 0.9 2.9
H 1.8 2.2 1.9
H 2.0 0.6 0.0
H -0.2 1.8 0.3
H -0.8 0.5 1.2
H 0.1 0.3 -1.6
H -1.9 1.7 -1.4
H -2.3 0.2 -2.2
H -2.7 0.5 -0.5
H -1.4 -1.7 0.1
H -0.1 -3.4 -1.2
H 1.4 -0.7 1.0
H 0.7 -2.0 -2.1

Bond lengths, start to saddle to product (Å; atoms in order): C2–C6 1.55, 3.01, 3.07; C7–H20 1.09, 1.10, 3.14; C2–H20 2.87, 2.97, 1.09